Lowest calculated barriers found (electronic energies, gas phase; reactants and products apart; closed-shell steps only; machine-learned potential)

Start: C#C[C@@](C)(F)[C@H](N)CO

| product | barrier (kcal/mol) | reaction energy (kcal/mol) | kind |
|---|---|---|---|
| C=C=C(C)F.N=CCO | 51 ± 1 | +21 ± 1 |  |
| C#CC(=C)C(N)CO.F | 56 ± 1 | +13 ± 1 | loss of hydrogen fluoride |
| C=C1N[C@H](CO)[C@]1(C)F | 72 ± 1 | -11 ± 1 |  |
| C#CC(C)(F)C(=C)N.O | 76 ± 1 | +10 ± 1 | loss of water |
| C#CC(C)(F)CN.C=O | 99 ± 1 | +21 ± 1 | loss of formaldehyde |

* * *

Start: C/C=C/CON(O)CC

| product | barrier (kcal/mol) | reaction energy (kcal/mol) | kind |
|---|---|---|---|
| C/C=C/CO.CCN=O | 41 ± 1 | -5 ± 1 |  |

* * *

Start: C=C(B(C)CP)C(C)O

| product | barrier (kcal/mol) | reaction energy (kcal/mol) | kind |
|---|---|---|---|
| C=C(BC)C(C)O.C=P | 45 ± 1 | +39 ± 1 |  |
| CB(CP)C(C)C(C)=O | 68 ± 1 | -12 ± 1 |  |
| C=CC(=C)B(C)CP.O | 73 ± 1 | +13 ± 1 | loss of water |
| C.C=C(C=O)B(C)CP | 91 ± 1 | +12 ± 1 | loss of methane |

* * *

Start: C=C(F)C(C)F.CC(C)(O)SS

| product | barrier (kcal/mol) | reaction energy (kcal/mol) | kind |
|---|---|---|---|
| C[C@@H](F)[C@H](F)CSSC(C)(C)O | 43 ± 1 | -25 ± 1 | addition |
| C[C@@H](F)[C@](C)(F)OC(C)(C)SS | 50 ± 1 | -20 ± 1 | addition |
| C[C@@H](F)[C@@H](F)COC(C)(C)SS | 64 ± 1 | -14 ± 1 | addition |

* * *

Start: C=CCS

| product | barrier (kcal/mol) | reaction energy (kcal/mol) | kind |
|---|---|---|---|
| CC1CS1 | 55 ± 1 | -5 ± 1 |  |
| C/C=C\S | 56 ± 1 | -2 ± 1 |  |
| SC1CC1 | 73 ± 2 | +6 ± 1 |  |
| C/C=C/S | 78 ± 1 | -2 ± 1 | [1,3] hydrogen shift |
| C=C.C=S | 85 ± 1 | +29 ± 1 | loss of ethylene |
| C=CC=S.[H][H] | 86 ± 1 | +30 ± 1 | loss of hydrogen |

* * *

Start: [SiH3]/C=C\c1cccc(-c2ccc(Cl)cc2)c1

| product | barrier (kcal/mol) | reaction energy (kcal/mol) | kind |
|---|---|---|---|
| Clc1ccc(C2=CC=CC3=CC[SiH2]C32)cc1 | 81 ± 1 | +5 ± 1 |  |

* * *

Start: CC(=O)O/C=C/c1cccc(C#N)c1

| product | barrier (kcal/mol) | reaction energy (kcal/mol) | kind |
|---|---|---|---|
| C=C=O.N#Cc1cccc(/C=C/O)c1 | 70 ± 1 | +37 ± 1 | loss of ketene |

* * *

Start: C=Cc1cccc(C(=O)O)c1

| product | barrier (kcal/mol) | reaction energy (kcal/mol) | kind |
|---|---|---|---|
| C=Cc1ccccc1.O=C=O | 75 ± 1 | -2 ± 1 | loss of carbon dioxide |